Computed reactions and their energies (electronic energies, gas phase; reactants and products apart; closed-shell steps only)

C=C=C=CC(C)(F)CN

| product | reaction energy (kJ/mol) | kind |
|---|---|---|
| C=C=C=CC(=C)CN.F | 52 ± 3 | loss of hydrogen fluoride |
| C=C=C=C=C(C)CN.F | 91 ± 3 | loss of hydrogen fluoride |
| CC#C[C@@H]1[C@H](N)[C@@]1(C)F | -11 ± 3 |  |

CON1CCCC1SN

| product | reaction energy (kJ/mol) | kind |
|---|---|---|
| CON1CCCC1[NH2+][S-] | 69 ± 3 | [1,2] shift of a group |
| CO.NSC1=NCCC1 | -113 ± 3 | loss of methanol |

CC1=C(O)C(=O)SC1

| product | reaction energy (kJ/mol) | kind |
|---|---|---|
| C=C(C)C(=O)C(O)=S | 106 ± 2 |  |
| CC1(C(O)=C=O)CS1 | 202 ± 2 | [1,3] shift of a group |
| CC1CSC(=O)C1=O | 29 ± 2 |  |
| CC(=C=O)CSC=O | 121 ± 2 |  |

C1OSC12OO2.CNC(N)SN

| product | reaction energy (kJ/mol) | kind |
|---|---|---|
| CNC(N)SNOC(=O)COS | -269 ± 4 |  |

CON/C=C1/CC=C1C

| product | reaction energy (kJ/mol) | kind |
|---|---|---|
| C=O.CC1=CCC1C=N | -107 ± 3 | loss of formaldehyde |

CCC(C)(O)P(C)CO

| product | reaction energy (kJ/mol) | kind |
|---|---|---|
| CCC(C)=P(C)(O)CO | 40 ± 3 | [1,2] shift of a group |
| C=C(CC)P(C)CO.O | 66 ± 3 | loss of water |
| C=P(C)(O)C(C)(O)CC | -18 ± 3 | [1,2] shift of a group |
| C.CCC(=O)P(C)CO | 29 ± 3 | loss of methane |
| C=O.CCC(C)(O)PC | 97 ± 3 | loss of formaldehyde |
| CC.CC(=O)P(C)CO | 38 ± 3 | loss of ethane |

SC1C=CCC=C1

| product | reaction energy (kJ/mol) | kind |
|---|---|---|
| S.c1ccccc1 | -59 ± 2 | loss of hydrogen sulfide |
| SC1C=CC=CC1 | -2 ± 2 | [1,3] shift of a group |
| C1=C[C@@H]2C[C@H](C1)S2 | 25 ± 2 |  |
| C1=C[C@@H]2S[C@@H]2CC1 | -9 ± 2 |  |
| S[C@@H]1[C@@H]2C=CC[C@H]12 | 57 ± 2 |  |
| SC1=C[C@@H]2C[C@@H]2C1 | 42 ± 2 |  |

NC#CN=S.NNC1CNS1

| product | reaction energy (kJ/mol) | kind |
|---|---|---|
| NNC1CNS[N-]C(=C=[NH2+])S1 | -199 ± 9 |  |

CC(C#N)(/C=C/N)C(=O)CF

| product | reaction energy (kJ/mol) | kind |
|---|---|---|
| CC(C#N)(CC=N)C(=O)CF | -1 ± 3 | [1,3] hydrogen shift |
| C[C@@]1(C#N)C[C@H](N)O/C1=C/F | -4 ± 3 |  |
| C[C@@]1(C(=O)CF)C(=N)[C@H]1C=N | 142 ± 3 |  |
| C[C@@]1(C(=O)CF)C(=N)[C@@H]1C=N | 143 ± 3 |  |
| CC(C#N)(/C=C/N)/C(O)=C\F | 61 ± 3 | [1,3] hydrogen shift |
| CC(=C=N)/C=C/N.O=C=CF | 264 ± 3 |  |

C=C(C)[C@H]1C=C[C@@H](Cl)C=C1

| product | reaction energy (kJ/mol) | kind |
|---|---|---|
| C=C(C)C1=CCC(Cl)C=C1 | -17 ± 3 | [1,3] hydrogen shift |

OCC1C=CSC1

| product | reaction energy (kJ/mol) | kind |
|---|---|---|
| C1=CCSC1.C=O | 88 ± 2 | loss of formaldehyde |
| C1O[C@@H]2C[C@H]1CS2 | -21 ± 2 |  |
| OC[C@@H]1C[C@H]1C=S | 91 ± 2 | [1,3] shift of a group |
| C=C1C=CSC1.O | 30 ± 2 | loss of water |
| C/C(=C\C=S)CO | 52 ± 2 |  |
| C1O[C@@H]2CSC[C@H]12 | 35 ± 2 |  |
| C=C(CO)CC=S | 82 ± 2 |  |
| C=CCC=S.C=O | 167 ± 2 | loss of formaldehyde |

C=CC1NC(C)(C)SC=C1F

| product | reaction energy (kJ/mol) | kind |
|---|---|---|
| C=CC(N=C(C)C)/C(F)=C\S | 65 ± 3 |  |
| C=C[C@@H](N=C(C)C)[C@@H](F)C=S | 61 ± 3 |  |
| C=C[C@@H](N=C(C)C)[C@H](F)C=S | 63 ± 3 |  |
| CC1(C)N[C@@H]2[C@@H]3C[C@H](S1)[C@]23F | 55 ± 3 |  |
| C=[C-]C1[NH2+]C(C)(C)SC=C1F | 305 ± 3 | [1,3] hydrogen shift |
| C=CC1=C=CSC(C)(C)N1.F | 154 ± 3 | loss of hydrogen fluoride |
| C.C=CC1N=C(C)SC=C1F | 46 ± 3 | loss of methane |